Calculated reaction energies (electronic energies, gas phase; products apart; closed-shell steps only; ±0.6 kcal/mol)

Reactions of CP(CO)C(=O)F

| product | reaction energy (kcal/mol) | kind |
|---|---|---|
| CP(F)CO.[C-]#[O+] | -5.8 | loss of carbon monoxide |
| CP1COC1=O.F | 12.4 | loss of hydrogen fluoride |
| CP1COC1(O)F | 17.0 |  |
| C=O.CPC(=O)F | 22.8 | loss of formaldehyde |
| C=PCO.F.[C-]#[O+] | 37.4 |  |

Reactions of NCC12CC1=N2

| product | reaction energy (kcal/mol) | kind |
|---|---|---|
| [C-]#[N+]C(=C)CN | -49.9 |  |
| C=[C-][N+]#CCN | -5.1 |  |

Reactions of C=CCO/C=C/P(C)C

| product | reaction energy (kcal/mol) | kind |
|---|---|---|
| C=CCC(C=O)P(C)C | -15.9 | [3,3] sigmatropic shift |
| C=CC.CP(C)C=C=O | 0.6 | loss of propene |
| C=C=C.CP(C)CC=O | 18.4 |  |
| CP(C)C(C=O)C1CC1 | -10.1 |  |
| CP(C)C1CC=COC1 | -20.7 |  |
| C=CC=O.C=CP(C)C | 7.3 |  |

Reactions of C=C[C@@](C)(Cl)[C@H](CC)OC

| product | reaction energy (kcal/mol) | kind |
|---|---|---|
| C=C/C(C)=C(/CC)OC.Cl | 13.4 | loss of hydrogen chloride |
| C/C=C(\C)Cl.C/C=C/OC | 18.9 |  |
| C=CC(C)(Cl)/C=C/C.CO | 16.0 | loss of methanol |
| CO[C@H]1CC[C@H](C)[C@@]1(C)Cl | -17.9 |  |

Reactions of CCC(F)(Cl)C#CO

| product | reaction energy (kcal/mol) | kind |
|---|---|---|
| CCC(F)=C=C=O.Cl | -6.8 | loss of hydrogen chloride |
| CCC(F)=C=C(O)Cl | -6.6 | [1,3] shift of a group |
| CCC(Cl)=C=C=O.F | -8.6 | loss of hydrogen fluoride |
| CCC(F)(Cl)C=C=O | -33.0 |  |

Reactions of C1=CC(c2cccs2)CO1

| product | reaction energy (kcal/mol) | kind |
|---|---|---|
| O=C[C@@H]1C[C@@H]1c1cccs1 | 4.5 | [1,3] shift of a group |
| C/C(=C\C=O)c1cccs1 | -7.0 |  |
| S=CC=C=CC1C=COC1 | 46.7 |  |
| c1csc([C@@H]2[C@@H]3CO[C@@H]32)c1 | 33.8 |  |
| C=C=CC(=S)C1C=COC1 | 45.7 |  |

Reactions of C=C(CO)CO/C=C/CC(C)=O

| product | reaction energy (kcal/mol) | kind |
|---|---|---|
| C=C(CO)CC(C=O)CC(C)=O | -18.3 | [3,3] sigmatropic shift |
| C#CCC(C)=O.C=C(CO)CO | 30.6 |  |

Reactions of CC(=S)[C@@H](C)CN[C@H](C)O

| product | reaction energy (kcal/mol) | kind |
|---|---|---|
| CC(=S)C(C)CN.CC=O | 13.2 | loss of acetaldehyde |
| C/C=C/NC(C)O.CC=S | 23.4 |  |
| C/C=N\CC(C)C(C)=S.O | 12.4 | loss of water |
| C.CC(=S)C(C)CNC=O | -6.0 | loss of methane |
| CCCNC(C)OC(C)=S | -6.4 |  |